Isomers, calculated energies in kJ/mol (gas phase, electronic energies; best shapes found)

C=C1C(Cl)=COC1C < C=C1/C(=C\Cl)OC1C < C=C(C#CCl)C(C)O < C[C@]1(C#CCl)C[C@@H]1O < CC1=C=C(Cl)OC1C
0, 88 ± 2, 137 ± 2, 178 ± 2, 194 ± 2

CC(=C=O)C1=NCC1 ≈ C=NC(=C)C(C)=C=O < C=C1N2CC1(C)C2=O < C=C=NCOC#CC < C#[N+]C(=C)/C(C)=C/[O-]
0, 0, 138 ± 2, 198 ± 2, 213 ± 9

CC#CC(C)=P < CC1=CP=C1C < CC1=C(C)C1=P < CC1=C2PC12C
0, 33 ± 2, 43 ± 2, 124 ± 2

O=C1CCC12ON=C(Cl)C2=O < O=C1CC=C1C(=O)/C(Cl)=N\O < C=CC(=C=O)C(=O)C(Cl)N=O < O=N/C(Cl)=C(\O)C1=CCC1=O < O=NC(Cl)C(=O)C1=CCC1=O < O=NC(Cl)/C(O)=C1\C=CC1=O < O=[NH+]C(Cl)C(=O)C1=C([O-])C=C1
0, 73 ± 3, 105 ± 3, 115 ± 3, 134 ± 3, 153 ± 3, 231 ± 9

CC(O)(O)C1CP1 < CC(=P)C(C)(O)O < C=C(P)C(C)(O)O < C[C@]1(O)O[C@]1(C)P
0, 15 ± 2, 22 ± 2, 70 ± 2

COc1c[nH]c(CO)c1 < COc1ccn(CO)c1 < COC1=CC(CO)N=C1 < COC1=CN=C(CO)C1 < COC1=CN=CC1CO
0, 14 ± 3, 36 ± 3, 48 ± 3, 58 ± 3

C=C(C)/N=C/OC < COC1CC(C)=N1 < C=C1CC(OC)N1
0, 49 ± 2, 68 ± 2

C[C@]1(O)CC[C@@](C)(C(O)O)C1 < CCC(C)(CC(C)=O)C(O)O < CC[C@]1(C)C[C@@H](O)CO[C@H]1O < C=C(O)CC(C)(CC)C(O)O
0, 27 ± 2, 53 ± 2, 72 ± 2

CCC[C@H](F)NB1CO[C@H](F)C1 < CC[C@H](CF)NB1CO[C@H](F)C1 < CCC1C(F)[NH+]1[BH-]1COC(F)C1
0, 21 ± 4, 203 ± 4

C=C(C#N)/C(C)=N/O < CC1=NOC1(C)C#N < C/C(C#N)=C(\C)N=O < C=C1C(=N)[N+]([O-])=C1C < C=C(N=O)C(C)=C=N
0, 56 ± 2, 60 ± 2, 117 ± 2, 162 ± 2